Isomers by computed energy, kcal/mol (gas phase, no zero-point energy; best shapes found; from a machine-learned potential, ±0.5 kcal/mol)

| isomer | energy |
|---|---|
| C/C(C=N)=C\C#N | 0 |
| CC1=CNC1C#N | 23 |
| N=CC1=CC(=N)C1 | 26 |
| CC(=C=N)C=C=N | 37 |
| CC(=C=C=N)C=N | 38 |
| CC1(C=C=N)C=N1 | 51 |

---

| isomer | energy |
|---|---|
| C=C(C)/N=C(\O)C(C)CC | 0 |
| C=C(C)/N=C(/O)CCCC | 2 |
| C=C(C)N[C@@]1(O)C[C@@H]1CC | 22 |